Calculated start, saddle point and product (gas phase, electronic energies; ±0.4 kcal/mol)

NCC1=CC1=O → C#CCN.[C-]#[O+] (retro-[2+1] cycloaddition)

11
reactant, positions in Å
N 0.31 1.79 -0.21
C 0.92 0.47 -0.22
C -0.00 -0.67 -0.01
C -1.29 -1.01 0.21
C -0.34 -2.06 0.12
O -0.04 -3.23 0.14
H -0.15 1.96 0.68
H -0.39 1.87 -0.93
H 1.44 0.33 -1.17
H 1.69 0.43 0.55
H -2.29 -0.62 0.35

11
transition state, 33.6 kcal/mol above the reactant
N 0.95 1.75 -0.14
C 0.67 0.32 -0.19
C -0.73 -0.12 -0.06
C -1.63 -1.13 0.08
C -0.52 -1.88 0.12
O 0.44 -2.57 0.16
H 0.70 2.11 0.77
H 0.37 2.23 -0.81
H 1.03 -0.08 -1.14
H 1.29 -0.18 0.57
H -2.70 -1.20 0.14

11
product, -7.1 kcal/mol relative to the reactant
N 1.15 1.18 0.02
C 0.41 0.40 -0.98
C -0.95 -0.00 -0.58
C -2.05 -0.31 -0.21
C 0.13 -2.59 1.69
O 1.02 -1.95 1.42
H 1.26 0.63 0.86
H 0.61 1.99 0.27
H 0.35 0.99 -1.89
H 0.99 -0.49 -1.21
H -3.03 -0.58 0.10

Bond lengths, start to saddle to product (Å; atoms in order): C3–C5 1.43, 1.78, 3.60; C4–C5 1.42, 1.34, 3.68